Calculated reaction path (gas phase, electronic energies; ±3 kJ/mol)

CC(C)(C)CSSCCF → C=CF.CC(C)(C)CSS

25
reactant, positions in Å
C -0.27 -0.72 0.10
S 1.15 -0.14 1.08
S 0.24 0.74 2.67
C -0.05 2.42 2.03
C 0.16 -1.30 -1.25
C -1.11 -1.84 -1.92
C 1.15 -2.45 -1.05
C 0.78 -0.22 -2.13
C -0.85 3.23 3.02
F -0.12 3.42 4.18
H -0.79 -1.48 0.69
H -0.94 0.12 -0.05
H -0.61 2.35 1.10
H 0.91 2.89 1.84
H -1.57 -2.62 -1.32
H -1.84 -1.05 -2.07
H -0.86 -2.26 -2.90
H 1.37 -2.92 -2.01
H 0.73 -3.21 -0.39
H 2.08 -2.10 -0.62
H 1.68 0.19 -1.68
H 0.07 0.60 -2.29
H 1.04 -0.64 -3.10
H -1.78 2.72 3.30
H -1.08 4.21 2.61

25
transition state, 262 kJ/mol above the reactant
C -0.53 -1.19 0.37
S 0.77 -0.57 1.48
S 0.49 1.41 1.55
C 0.32 4.12 1.40
C -0.04 -1.68 -1.00
C -1.27 -2.15 -1.77
C 0.93 -2.84 -0.82
C 0.64 -0.55 -1.76
C -0.37 3.77 2.56
F 0.26 4.03 3.74
H -1.03 -2.01 0.90
H -1.25 -0.37 0.26
H -0.19 4.14 0.45
H 1.38 4.36 1.44
H -1.78 -2.95 -1.24
H -1.98 -1.33 -1.92
H -0.98 -2.53 -2.75
H 1.25 -3.22 -1.79
H 0.46 -3.66 -0.28
H 1.82 -2.54 -0.26
H 1.53 -0.19 -1.25
H -0.04 0.30 -1.89
H 0.94 -0.89 -2.75
H -0.40 2.48 2.52
H -1.43 3.98 2.63

25
product, +88 kJ/mol relative to the reactant
C -0.53 -1.37 0.45
S 0.75 -0.75 1.59
S 0.75 1.27 1.25
C 0.28 4.65 1.34
C -0.06 -1.81 -0.93
C -1.29 -2.27 -1.71
C 0.92 -2.97 -0.80
C 0.61 -0.66 -1.68
C -0.42 4.59 2.46
F 0.18 4.57 3.66
H -0.98 -2.22 0.98
H -1.29 -0.59 0.38
H -0.25 4.66 0.40
H 1.36 4.69 1.35
H -1.80 -3.08 -1.19
H -2.00 -1.45 -1.83
H -1.01 -2.62 -2.70
H 1.25 -3.31 -1.79
H 0.46 -3.82 -0.29
H 1.81 -2.67 -0.24
H 1.51 -0.32 -1.16
H -0.07 0.19 -1.78
H 0.90 -0.98 -2.68
H -0.11 1.63 2.22
H -1.49 4.55 2.54

Changing bonds at start, saddle and product (Å; atoms numbered as listed): S3-C4 1.82, 2.73, 3.41; C9-H24 1.09, 1.29, 2.98; S3-H24 2.89, 1.70, 1.34


C[C@@H](C1=CC1)[C@H](N)CO → CC=C1CC1.N=CCO

22
reactant, positions in Å
C -0.98 1.53 0.50
C -0.11 0.26 0.57
C -1.02 -0.90 0.72
C -1.55 -1.87 1.40
C -2.11 -1.67 0.02
C 0.78 0.08 -0.67
N 1.22 -1.29 -0.92
C 2.07 0.89 -0.60
O 1.79 2.27 -0.38
H -1.67 1.45 -0.34
H -0.36 2.41 0.36
H -1.57 1.64 1.41
H 0.53 0.31 1.46
H -1.61 -2.45 2.30
H -1.85 -2.37 -0.77
H -3.09 -1.22 -0.10
H 0.22 0.40 -1.55
H 0.43 -1.88 -1.11
H 1.65 -1.67 -0.08
H 2.68 0.49 0.22
H 2.61 0.74 -1.53
H 2.61 2.75 -0.44

22
transition state, 184 kJ/mol above the reactant
C -1.35 1.68 -0.15
C -0.52 0.66 0.57
C -1.02 -0.59 0.83
C -0.63 -1.89 1.02
C -1.91 -1.63 0.24
C 0.97 -0.01 -0.76
N 1.01 -1.35 -0.91
C 2.17 0.55 -0.05
O 2.02 1.95 0.12
H -1.97 1.21 -0.91
H -0.71 2.42 -0.63
H -2.01 2.22 0.53
H 0.20 1.06 1.28
H -0.38 -2.55 1.84
H -1.90 -1.82 -0.83
H -2.87 -1.77 0.72
H 0.56 0.60 -1.56
H 0.39 -1.64 -1.67
H 0.39 -1.84 0.09
H 2.28 0.03 0.91
H 3.05 0.32 -0.65
H 2.86 2.30 0.43

22
product, +6 kJ/mol relative to the reactant
C -1.53 1.84 0.43
C -0.72 0.79 1.12
C -0.91 -0.51 0.97
C -0.48 -1.88 1.27
C -1.67 -1.58 0.34
C 1.20 -0.18 -1.50
N 1.22 -1.43 -1.74
C 2.21 0.42 -0.58
O 1.99 1.82 -0.55
H -2.31 1.39 -0.17
H -0.89 2.45 -0.21
H -1.99 2.52 1.15
H 0.09 1.13 1.76
H -0.70 -2.30 2.24
H -1.53 -1.77 -0.72
H -2.66 -1.80 0.72
H 0.48 0.52 -1.93
H 0.47 -1.68 -2.38
H 0.42 -2.24 0.79
H 2.10 -0.02 0.41
H 3.22 0.19 -0.95
H 2.66 2.23 -0.00

Bond lengths, start to saddle to product (Å; atoms in order): C2-C6 1.55, 2.12, 3.39; N7-H19 1.01, 1.27, 2.77; C4-H19 3.53, 1.38, 1.08


CC(=O)CSSCS(C)(=O)=O → CC1(O)CSSC=S(C)(=O)O1

21
reactant, positions in Å
C 0.10 0.29 -2.13
S -0.60 1.94 -1.90
S -2.26 1.57 -0.79
C -1.62 1.32 0.88
S 1.58 0.08 -1.13
C 1.71 -1.68 -1.02
O 2.69 0.59 -1.87
O 1.32 0.58 0.20
C -1.19 -0.10 1.20
C -0.59 -0.29 2.56
O -1.32 -1.02 0.41
H -0.64 -0.45 -1.81
H 0.40 0.15 -3.16
H -2.43 1.60 1.57
H -0.78 2.00 1.06
H 2.60 -1.87 -0.43
H 0.82 -2.05 -0.51
H 1.81 -2.09 -2.01
H -1.24 0.14 3.33
H -0.43 -1.34 2.75
H 0.35 0.25 2.59

21
transition state, 191 kJ/mol above the reactant
C -0.11 0.12 -1.99
S -0.60 1.82 -2.10
S -2.17 1.88 -0.78
C -1.31 1.56 0.77
S 1.32 0.00 -1.07
C 1.63 -1.73 -0.97
O 2.52 0.66 -1.48
O 0.91 0.43 0.33
C -0.74 0.14 0.90
C -0.41 -0.26 2.30
O -1.24 -0.79 0.16
H -1.01 -0.50 -0.89
H -0.01 -0.39 -2.95
H -2.08 1.65 1.55
H -0.54 2.30 0.96
H 2.51 -1.84 -0.35
H 0.76 -2.22 -0.54
H 1.83 -2.09 -1.98
H -1.34 -0.42 2.84
H 0.15 -1.19 2.29
H 0.17 0.51 2.80

21
product, +158 kJ/mol relative to the reactant
C 0.18 0.31 -2.23
S -0.52 1.88 -2.21
S -2.10 1.72 -0.85
C -1.23 1.51 0.72
S 1.32 0.00 -1.12
C 1.57 -1.74 -1.14
O 2.58 0.69 -1.16
O 0.86 0.28 0.39
C -0.52 0.15 0.89
C -0.31 -0.17 2.35
O -1.19 -0.89 0.29
H -1.69 -0.52 -0.46
H -0.27 -0.55 -2.70
H -2.00 1.58 1.48
H -0.51 2.31 0.86
H 2.37 -1.93 -0.44
H 0.65 -2.23 -0.84
H 1.87 -2.02 -2.15
H -1.28 -0.28 2.84
H 0.24 -1.11 2.43
H 0.26 0.62 2.84

Changing bonds at start, saddle and product (Å; atoms numbered as listed): C1-H12 1.09, 1.55, 2.70; O8-C9 2.79, 1.77, 1.47; O11-H12 2.40, 1.11, 0.97